Substituent effects on [R]C1=CCC1 with nitrone ([3+2] cycloaddition), computed (gas phase, electronic energies; relative to separate molecules; lowest routes found; ±0.7 kcal/mol)

R = aminomethyl: C=[N+](C)[O-].NCC1=CCC1 → CN1C[C@H]2CC[C@@]2(CN)O1

R,barrier / kcal/mol,reaction energy / kcal/mol
hydroxymethyl,11,-43
methylthio,11,-37
propargyl,12,-40
aminomethyl,13,-42
bromo,13,-39
amino,13,-38
fluoro,13,-44
chloro,13,-39
methoxy,16,-37